Easiest reactions found, calculated (electronic energies, gas phase; closed-shell steps only; machine-learned potential, ±2 kJ/mol)

**CC1=C(C)NCNC1**

| product | reaction energy (kJ/mol) | barrier (kJ/mol) |
|---|---|---|
| C=N/C(C)=C(/C)CN | 74 | 241 |
| C=NCC(C)C(C)=N | 38 | 260 |
| C=NC/C(C)=C(/C)N | 58 | 275 |